Calculated reactions (gas phase, electronic energies; relative to separate molecules; closed-shell steps only; from a machine-learned potential)

C=C/C=C(\N)C1=N[CH2:1][C:2](C)=C1 → C=C/C=C(\N)C1=C[CH:2](C)[CH:1]=N1 ([1,5] hydrogen shift): broken C1-H3; formed C2-H3; ΔE 8 ± 1 kcal/mol   Ea = 33 ± 1 kcal/mol

CC1=CC(/C(=C/C=[CH2:1])[NH2:2])=NC1 → CC1=CC(C(/C=C\[CH3:1])=[NH:2])=NC1 ([1,5] hydrogen shift): broken N2-H3; formed C1-H3; ΔE 4 ± 1 kcal/mol   Ea = 33 ± 1 kcal/mol

CC(C)C(=O)C[CH:1]1N(C)[CH2:2]1 → CC(C)C(=O)C/[CH:1]=[N+](/C)[CH2-:2] (ring opening): broken C1-C2; ΔE 20 ± 1 kcal/mol   Ea = 51 ± 1 kcal/mol

CC(C)C(=O)[CH2:1][CH:2]1C[N:3]1C → CC(C)C(=O)/[CH:1]=[CH:2]\C[NH:3]C (rearrangement): broken C1-H4, C2-N3; formed N3-H4; ΔE -8 ± 1 kcal/mol   Ea = 53 ± 1 kcal/mol

CC(C)C(=O)C[CH:1]1[CH2:2][N:3]1C → CC(C)C(=O)C/[C:1]([CH3:2])=[N:3]\C (rearrangement): broken C1-H4, C2-N3; formed C2-H4; ΔE -17 ± 1 kcal/mol   Ea = 64 ± 2 kcal/mol

CC(C)C(=O)CC1[CH2:1][N:2]1[CH3:3] → CC(C)C(=O)CC([CH3:1])[N:2]=[CH2:3] (rearrangement): broken C1-N2, C3-H4; formed C1-H4; ΔE -17 ± 1 kcal/mol   Ea = 68 ± 2 kcal/mol

CN[C:3](OO)=[NH:4].Cl/[CH:2]=C\C=[CH2:1] → CN[C@:3]1(OO)[CH2:1]C=C[C@H:2](Cl)[NH:4]1 ([4+2] cycloaddition): formed C1-C3, C2-N4; ΔE -20 ± 1 kcal/mol   Ea = 46 ± 1 kcal/mol